Calculated barriers (electronic energies, gas phase; from a machine-learned potential)

Reactions of CC1=CC[C@@H](C)[C@@H]1Br

| product | barrier (kcal/mol) | kind |
|---|---|---|
| Br.CC1=CC(C)C=C1 | 36.9 ± 0.6 | loss of hydrogen bromide |
| Br.CC1=CCC(C)=C1 | 41.5 ± 0.6 | loss of hydrogen bromide |
| C[C@@H]1[C@H]2C[C@@]2(C)[C@H]1Br | 81.0 ± 2.1 |  |
| C[C@@H]1[C@H]2C[C@H](C2)[C@@H]1Br | 81.2 ± 2.1 |  |
| C/C(=C/Br)[C@@H]1C[C@H]1C | 84.6 ± 2.1 | [1,3] shift of a group |